Computed reactions and their energies (gas phase, no zero-point energy; reactants and products apart; closed-shell steps only; ±0.6 kcal/mol)

**CCC[C@H](CN)O[C@H]1CO1**
  CCCC(CN)OCC=O   energy change -13.3 kcal/mol
  CCC[C@@H]1CNC[C@@H](O)O1   energy change -30.6 kcal/mol
  CCCC(CN)OC(C)=O   energy change -44.5 kcal/mol
  CCC/C=C/N.OC1CO1   energy change 14.2 kcal/mol
  CC/C=C\CN.OC1CO1   energy change 19.8 kcal/mol

**C=CO.c1cc[nH]c1**
  O[C@H]1C[C@@H]2C=C[C@H]1N2   energy change -3.9 kcal/mol  ([4+2] cycloaddition)
  O=CCC1CC=CN1   energy change -7.4 kcal/mol  (addition)
  O=CCC1C=CNC1   energy change -6.9 kcal/mol  (addition)
  C[C@H](O)[C@H]1C=CN=C1   energy change -5.9 kcal/mol  (addition)
  C=COC1C=CNC1   energy change 9.1 kcal/mol  (addition)
  O/C=C\C1C=CCN1   energy change -0.4 kcal/mol  (addition)

**C=CC(=C)OC.N/C=C\O**
  C=C[C@](C)(OC)[C@H](N)C=O   energy change -23.3 kcal/mol  (addition)
  C=C(OC)[C@H](C)[C@@H](O)C=N   energy change -26.4 kcal/mol  (addition)
  C=C[C@](C)(OC)[C@@H](O)C=N   energy change -17.7 kcal/mol  (addition)
  C=C[C@](C)(OC)[C@H](O)C=N   energy change -19.3 kcal/mol  (addition)

**C[C@H]1P(C)[C@@H](C)[C@@]1(C)F**
  C/C=C(/C)F.C/C=P\C   energy change 31.1 kcal/mol  (retro-[2+2] cycloaddition)
  C=C(F)C(C)P(C)CC   energy change 7.3 kcal/mol

**CC#C/C=C/O.P**
  CC=C=CC(O)P   energy change -15.2 kcal/mol  (addition)
  CC#CCC(O)P   energy change -17.9 kcal/mol  (addition)

**BO.CC(=O)O/C=C\O**
  CC(OBO)O/C=C\O   energy change -34.6 kcal/mol  (addition)
  BOC(O)COC(C)=O   energy change -18.1 kcal/mol  (addition)

**CNC.N#C/C=C/O**
  CNC.N#CCC=O   energy change -2.9 kcal/mol

**CO/C=C/O.Oc1ccccc1**
  COC[C@H](O)[C@H]1C=CC=CC1=O   energy change -7.0 kcal/mol  (addition)
  CO[C@H]1[C@H](O)[C@@H]2C=C[C@H]1C(O)=C2   energy change -1.2 kcal/mol  ([4+2] cycloaddition)
  CO/C=C/OC1(O)C=CC=CC1   energy change 14.4 kcal/mol  (addition)
  CO[C@H](C=O)[C@@H]1C=CCC=C1O   energy change 0.1 kcal/mol  (addition)
  CO/C=C/OC1C=C(O)C=CC1   energy change 17.7 kcal/mol  (addition)
  O/C=C/OC[C@@H]1C=C[C@@H](O)C=C1   energy change 12.9 kcal/mol  (addition)

**O/C=C/c1ccccc1.O=[N+]([O-])O**
  O[C@H]1ON(O)O[C@@H]1c1ccccc1   energy change -12.7 kcal/mol  ([3+2] cycloaddition)
  O/C=C/C1=C[C@H]2ON(O)O[C@H]2C=C1   energy change 24.4 kcal/mol  ([3+2] cycloaddition)
  O/C=C/C1=CC=C[C@H]2ON(O)O[C@@H]12   energy change 23.4 kcal/mol  ([3+2] cycloaddition)
  O/C=C/[C@]12C=CC=C[C@H]1ON(O)O2   energy change 25.3 kcal/mol  ([3+2] cycloaddition)

**BO.N#CC/C=C/O**
  N#CCC(BO)CO   energy change -29.9 kcal/mol  (addition)
  BOC(=N)C/C=C/O   energy change -2.7 kcal/mol  (addition)

**CN(C)/C=C/O.CS**
  CSC(CO)N(C)C   energy change -22.8 kcal/mol  (addition)
  CSC(O)CN(C)C   energy change -21.5 kcal/mol  (addition)

**C#[N+][O-].O/C=C\B(O)O**
  O=CC1C=NO[B-]1(O)[OH2+]   energy change -25.9 kcal/mol
  O=CC(/C=N\O)B(O)O   energy change -34.4 kcal/mol  (addition)
  O/N=C\O/C=C\B(O)O   energy change -18.0 kcal/mol  (addition)
  C=[N+]([O-])C(C=O)B(O)O   energy change -22.1 kcal/mol  (addition)